Addition, calculated (gas phase, electronic energies; relative to separate molecules; closed-shell steps only)

(barrier, reaction energy; kcal/mol)
C1=CC2=C(CS2)O1.CC1=C(P)C1C>>C=C1[C@H](C)[C@@]1(P)[C@@H]1COC2=C1SC2  39.2 ± 0.9  -20.9 ± 0.9
CC(=O)OC(=O)CC(F)(F)F.c1c[nH]cn1>>O=C(CC1N=CCN1)OC(=O)CC(F)(F)F  64.0 ± 1.1  4.8 ± 1.1
CS(=O)CF.O=[O+][O-]>>O=S(CF)COOO  28.3 ± 2.1  -42.1 ± 0.8
C=CC(=C)OC.CC(=O)NCF>>C=CC(COC(=C)NCF)OC  61.4 ± 0.8  18.7 ± 0.8
C=CCCC(=O)OC(C)=O.C=P>>CPC/C=C/CC(=O)OC(C)=O  19.1 ± 0.8  -29.6 ± 0.8
CC(=O)CC(=O)OC(C)=O.N>>CC(=O)OC(=O)CC(C)(N)O  32.6 ± 0.8  -9.8 ± 0.8
C=CC(=C)C.CC(=O)OCF>>C/C=C(/C)CC(F)OC(C)=O  59.7 ± 2.1  -26.1 ± 0.8
C#[N+][O-].CC(=O)CCF>>CC(=O)CC(F)/C=N\O  51.9 ± 0.6  -33.9 ± 0.6
N#CCF.c1c[nH]cn1>>N=C(CF)C1C=NC=N1  45.0 ± 0.6  3.7 ± 0.6
C=C(C)CF.[SiH4]>>CC(CF)C[SiH3]  49.3 ± 0.5  -29.6 ± 0.4